Isomers, calculated energies in eV (gas phase, no zero-point energy; best shapes found)

| isomer | energy |
|---|---|
| C[C@@]1(O)CC[C@H](Cl)[C@@H]1Cl | 0.00 |
| CC(=O)CCC(Cl)CCl | 0.08 ± 0.03 |
| C/C(O)=C/CC(Cl)CCl | 0.49 ± 0.03 |
| C=C(O)CCC(Cl)CCl | 0.58 ± 0.03 |

| isomer | energy |
|---|---|
| CC(Cl)c1ccc(N)cc1 | 0.00 |
| CC(Cl)C1=CCC(=N)C=C1 | 1.15 ± 0.03 |
| CC(Cl)C1=CCC(N)=C=C1 | 3.05 ± 0.03 |

| isomer | energy |
|---|---|
| C[C@@H]1COC=N[C@H]1C | 0.00 |
| C[C@@H]1N[C@H]2C[C@@H]1CO2 | 0.21 ± 0.02 |
| C[C@@H]1N=CC[C@@H]1CO | 0.23 ± 0.02 |
| [C-]#[N+][C@@H](C)[C@H](C)CO | 0.88 ± 0.02 |
| C=CC(CO)CC=N | 1.01 ± 0.02 |
| C=CN/C(C)=C/CO | 1.02 ± 0.02 |
| C[C@@H]1N[C@H]2C[C@@H]1[C@@H]2O | 1.15 ± 0.02 |

| isomer | energy |
|---|---|
| C[C@@H]1CCO[C@H]1C=N | 0.00 |
| CC1CCO/C1=C/N | 0.07 ± 0.02 |
| C=C[C@@H](C)[C@@H](O)C=N | 0.31 ± 0.02 |
| CC(C=C=N)CCO | 0.74 ± 0.02 |
| C=CCCO/C=C/N | 1.07 ± 0.02 |

| isomer | energy |
|---|---|
| C/N=C(\Br)C(=O)O | 0.00 |
| C/[NH+]=C(\Br)C(=O)[O-] | 0.79 ± 0.02 |
| C=NC(Br)=C(O)O | 0.80 ± 0.02 |

| isomer | energy |
|---|---|
| CC(=O)NC(C)Cl | 0.00 |
| C/C(O)=N\C(C)Cl | 0.54 ± 0.02 |
| C=C(O)NC(C)Cl | 1.01 ± 0.02 |

| isomer | energy |
|---|---|
| C=NC[C@@H](N)[C@@](C)(O)S | 0.00 |
| CN1C[C@@H](N)[C@](C)(S)O1 | 1.14 ± 0.03 |
| CC(=S)C(N)CN(C)O | 1.50 ± 0.03 |
| C=C(S)C(N)CN(C)O | 1.68 ± 0.03 |

| isomer | energy |
|---|---|
| CC(=C/N)/C(=N\N)C(C)N | 0.00 |
| C=C(CN)/C(=N/N)C(C)N | 0.34 ± 0.03 |
| C[C@@H](N)C1=NN[C@@]1(C)CN | 0.58 ± 0.03 |
| C/C(CN)=C(/N=N)C(C)N | 0.71 ± 0.03 |

| isomer | energy |
|---|---|
| CC(=O)C(Cl)COc1ccccc1 | 0.00 |
| O=CCC(Cl)COc1ccccc1 | 0.20 ± 0.04 |
| OC/C=C(/Cl)COc1ccccc1 | 0.80 ± 0.04 |
| Cl[C@@H](COc1ccccc1)[C@@H]1CO1 | 1.17 ± 0.04 |
| Cl[C@@H](COC1=C=CC=CC1)[C@@H]1CO1 | 4.27 ± 0.04 |

| isomer | energy |
|---|---|
| C=NSC(C)C1=NCBO1 | 0.00 |
| C/C=C1/OBCN1/C=N/S | 0.19 ± 0.09 |
| C/C=C1/OBCN1CN=S | 1.25 ± 0.09 |